Computed reactions, easiest found (gas phase, no zero-point energy; ±2 kJ/mol)

C[BH2-][S+]=C=NC[SiH3]

| product | barrier (kJ/mol) | reaction energy (kJ/mol) |
|---|---|---|
| CBS/C=N/C[SiH3] | 51 | -113 |
| CB/C(S)=N\C[SiH3] | 139 | -24 |
| BS/C(C)=N/C[SiH3] | 152 | -71 |